Retro-[2+2] cycloaddition: 6 computed examples (electronic energies, gas phase; products apart; closed-shell steps only)

(barrier, reaction energy; kcal/mol)
- O=C1C/C(=N/P)S1 → C=C=O.PN=C=S: 45.7 ± 0.5, 18.1 ± 0.5
- O=C1NCC12CCO2 → C=N.O=C=C1CCO1: 66.7 ± 0.6, 54.1 ± 0.6
- C[C@H]1C[C@H](N)O1 → C=CN.CC=O: 44.1 ± 0.4, 10.4 ± 0.4
- C=C1NC(C)[NH+]1[BH2-]C(C)N1CS1 → C/C=[NH+]\[BH2-]C(C)N1CS1.C=C=N: 48.1 ± 0.8, 16.3 ± 0.8
- F[C@]12CC[C@H]1CO2 → C=O.FC1=CCC1: 68.1 ± 0.5, 21.0 ± 0.5
- C[C@]1(Cl)OC[C@H]1O → C/C(Cl)=C/O.C=O: 69.0 ± 2.1, 14.2 ± 0.5